[1,2] hydrogen shift: 6 computed examples (electronic energies, gas phase; closed-shell steps only; from a machine-learned potential, ±0.03 eV)

barrier, reaction energy in eV
CC1=C=NC(C#N)C(CO)=N1 | Cc1[c-][nH+]c(C#N)c(CO)n1 | 2.08 | -1.23
FC1=C2[SiH2]C2N=N1 | FC1=[N+]=N[C@@H]2[SiH-][C@H]12 | 2.18 | -0.37
O/N=C1\C=C(O[SiH3])OC1 | [O-]/[NH+]=C1\C=C(O[SiH3])OC1 | 2.50 | 0.65
CC#CC#CC1CN1C | CC#C[C-]=C=C1C[NH+]1C | 2.57 | 1.76
C=C1NC=CC1(C)C | C=C1N[C]CC1(C)C | 2.63 | 1.28
CCC1CN(S)C=N1 | CCC1CN(S)[C]N1 | 3.07 | 1.06